Calculated relative energies of isomers, kcal/mol (gas phase, electronic energies; best shapes found; machine-learned potential, ±0.5 kcal/mol)

C=c1occ(C)c1=C  0
C=C1C/C1=C(\C)C=O  33
C=C(C=O)C1=C(C)C1  34